Calculated start, saddle point and product (gas phase, no zero-point energy; machine-learned potential, ±0.8 kcal/mol)

C=C(C(N)N)C(C)CC → C=C(C=N)C(C)CC.N (loss of ammonia)

25
reactant, positions in Å
C -1.39 1.24 -0.98
C -0.27 0.54 -0.77
C 1.05 0.96 -1.37
N 0.95 2.21 -2.09
N 2.06 1.07 -0.29
C -0.26 -0.73 0.07
C -1.39 -1.68 -0.32
C -0.29 -0.38 1.57
C -0.04 -1.58 2.47
H -2.33 0.92 -0.56
H -1.38 2.13 -1.59
H 1.33 0.20 -2.11
H 1.79 2.37 -2.62
H 0.87 2.97 -1.42
H 2.97 1.21 -0.71
H 2.12 0.21 0.24
H 0.69 -1.25 -0.13
H -2.36 -1.26 -0.06
H -1.37 -1.88 -1.39
H -1.29 -2.63 0.20
H 0.44 0.39 1.77
H -1.27 0.06 1.79
H -0.82 -2.34 2.37
H -0.01 -1.28 3.52
H 0.91 -2.06 2.24

25
transition state, 56 kcal/mol above the reactant
C -1.45 1.32 -0.72
C -0.33 0.60 -0.71
C 0.87 1.08 -1.49
N 0.77 2.32 -2.13
N 1.96 1.52 -0.37
C -0.19 -0.72 0.03
C -1.19 -1.75 -0.50
C -0.32 -0.54 1.55
C -0.05 -1.81 2.35
H -2.33 1.01 -0.17
H -1.47 2.23 -1.29
H 1.32 0.24 -2.03
H 1.25 2.28 -3.02
H 1.71 2.51 -0.95
H 2.89 1.17 -0.55
H 1.71 1.40 0.61
H 0.82 -1.11 -0.17
H -2.21 -1.44 -0.25
H -1.12 -1.83 -1.58
H -1.02 -2.73 -0.07
H 0.38 0.24 1.88
H -1.31 -0.16 1.77
H -0.82 -2.56 2.16
H -0.04 -1.61 3.41
H 0.91 -2.25 2.08

25
product, 6 kcal/mol relative to the reactant
C -1.15 1.67 -0.33
C -0.42 0.64 -0.76
C 0.33 0.75 -2.03
N 0.67 1.88 -2.53
N 2.53 1.56 0.31
C -0.28 -0.68 -0.05
C -1.12 -1.75 -0.77
C -0.62 -0.60 1.43
C -0.28 -1.87 2.20
H -1.70 1.64 0.60
H -1.21 2.57 -0.93
H 0.61 -0.19 -2.51
H 1.17 1.74 -3.40
H 1.98 2.04 -0.39
H 3.50 1.81 0.16
H 2.26 1.96 1.20
H 0.77 -0.97 -0.13
H -2.18 -1.52 -0.65
H -0.91 -1.78 -1.83
H -0.93 -2.74 -0.36
H -0.07 0.24 1.86
H -1.68 -0.38 1.55
H -0.89 -2.71 1.88
H -0.43 -1.74 3.27
H 0.77 -2.15 2.04

Changing bonds at start, saddle and product (Å; atoms numbered as listed): C3–N5 1.47, 1.62, 3.31; N4–H14 1.01, 1.52, 2.52; N5–H14 2.51, 1.17, 1.01


C[S+](O[B-](F)(F)F)C1=CC(=O)C=CC1=O → C[S+](OB(F)F)C1=C([O-])C=CC(=O)C1F ([1,5] shift of a group)

21
reactant, positions in Å
O -0.51 -2.41 -1.12
C 0.15 -1.85 -0.26
C 1.12 -2.58 0.59
C 1.86 -1.93 1.50
C 1.74 -0.47 1.70
O 2.45 0.12 2.49
C 0.73 0.26 0.89
C 0.02 -0.40 -0.02
S -1.27 0.41 -0.95
C -0.52 0.41 -2.56
O -1.11 1.89 -0.57
H 1.20 -3.64 0.42
H 2.58 -2.43 2.12
H 0.60 1.32 1.09
H -1.20 0.95 -3.21
H 0.44 0.91 -2.49
H -0.42 -0.63 -2.88
B -1.93 2.39 0.74
F -2.97 3.11 0.28
F -1.01 3.09 1.44
F -2.30 1.21 1.37

21
transition state, 38 kcal/mol above the reactant
O -1.05 -2.60 -0.52
C -0.29 -1.84 0.06
C 0.40 -2.29 1.30
C 1.29 -1.54 1.96
C 1.65 -0.19 1.49
O 2.60 0.42 1.91
C 0.76 0.42 0.42
C 0.05 -0.51 -0.40
S -1.01 0.14 -1.55
C 0.01 1.01 -2.72
O -1.58 1.49 -0.84
H 0.15 -3.30 1.62
H 1.82 -1.89 2.84
H 1.25 1.26 -0.05
H -0.65 1.63 -3.32
H 0.74 1.62 -2.19
H 0.49 0.25 -3.33
B -1.93 1.45 0.53
F -2.24 2.63 1.04
F -0.27 1.21 1.30
F -2.53 0.36 1.00

21
product, 33 kcal/mol relative to the reactant
O -1.42 -2.29 -0.13
C -0.44 -1.69 0.28
C 0.39 -2.29 1.36
C 1.53 -1.74 1.80
C 2.05 -0.49 1.22
O 3.20 -0.14 1.34
C 1.05 0.39 0.47
C 0.03 -0.41 -0.26
S -0.91 0.18 -1.47
C 0.12 1.33 -2.36
O -1.92 1.48 -0.96
H 0.02 -3.23 1.75
H 2.16 -2.22 2.54
H 1.62 1.06 -0.17
H -0.51 1.79 -3.11
H 0.50 2.10 -1.68
H 0.93 0.77 -2.81
B -2.77 1.34 0.09
F -3.52 2.37 0.41
F 0.43 1.19 1.45
F -2.88 0.23 0.79

Bond lengths, start to saddle to product (Å; atoms in order): B18–F20 1.36, 1.84, 3.48; C7–F20 3.36, 1.56, 1.41


C[C@H]1NN(C=O)C[C@@H](C)P1C → CC(=N)P(C)C(C)C/N=C/O

26
reactant, positions in Å
C 1.80 0.86 1.64
C 0.44 1.19 1.03
C -0.68 0.31 1.61
N -0.97 -0.83 0.76
C -2.20 -1.28 0.45
O -2.42 -2.20 -0.32
N 0.15 -1.41 0.14
C 0.43 -0.70 -1.12
C 1.72 -1.26 -1.70
P 0.56 1.15 -0.83
C -1.14 1.69 -1.28
H 1.77 0.98 2.73
H 2.08 -0.17 1.43
H 2.57 1.52 1.25
H 0.20 2.23 1.26
H -0.39 -0.03 2.60
H -1.61 0.87 1.70
H -3.00 -0.73 0.98
H -0.14 -2.36 -0.08
H -0.39 -0.84 -1.84
H 1.63 -2.34 -1.87
H 2.55 -1.09 -1.01
H 1.96 -0.78 -2.65
H -1.27 1.57 -2.35
H -1.93 1.14 -0.78
H -1.24 2.75 -1.05

26
transition state, 72 kcal/mol above the reactant
C 1.62 1.23 1.92
C 0.27 1.08 1.21
C -0.59 0.01 1.98
N -0.99 -1.14 1.17
C -1.91 -0.83 0.29
O -1.93 -1.43 -0.85
N 0.65 -1.46 0.30
C 0.53 -0.87 -0.91
C 1.15 -1.53 -2.13
P 0.63 0.96 -0.63
C -0.87 1.60 -1.50
H 1.47 1.44 2.98
H 2.19 0.31 1.83
H 2.21 2.04 1.49
H -0.25 2.04 1.28
H -0.01 -0.36 2.82
H -1.49 0.48 2.37
H -2.52 0.08 0.42
H 0.66 -2.48 0.22
H -0.81 -1.21 -1.18
H 0.86 -2.58 -2.18
H 2.24 -1.47 -2.09
H 0.82 -1.04 -3.04
H -0.61 1.69 -2.55
H -1.77 1.00 -1.42
H -1.06 2.61 -1.13

26
product, -3 kcal/mol relative to the reactant
C 1.07 1.48 2.21
C 0.19 1.13 1.01
C -0.74 -0.02 1.39
N -1.62 -0.43 0.32
C -2.86 -0.36 0.55
O -3.79 -0.73 -0.36
N 1.94 -1.42 0.56
C 1.60 -0.87 -0.54
C 1.60 -1.56 -1.88
P 1.25 0.93 -0.51
C 0.04 1.11 -1.88
H 0.46 1.71 3.08
H 1.72 0.63 2.45
H 1.71 2.33 1.99
H -0.43 2.00 0.76
H -0.12 -0.87 1.67
H -1.30 0.28 2.28
H -3.32 -0.01 1.47
H 2.19 -2.40 0.41
H -3.31 -1.04 -1.13
H 2.02 -2.56 -1.79
H 2.18 -1.00 -2.61
H 0.58 -1.64 -2.26
H 0.56 0.99 -2.83
H -0.79 0.41 -1.81
H -0.34 2.13 -1.85

Changing bonds at start, saddle and product (Å; atoms numbered as listed): N4–N7 1.41, 1.89, 3.70; C8–H20 1.10, 1.41, 4.95; O6–H20 2.88, 1.19, 0.96